Isomers, calculated energies in kJ/mol (electronic energies, gas phase; best shapes found)

isomer,energy
O=C1SC(CCl)C1=O,0
O=[C-]C12O[S+]1C2CCl,249 ± 2
O=C(C#[O+])C([S-])CCl,259 ± 9
[O+]#C/C(=C/CCl)O[S-],358 ± 9

isomer,energy
C=C[C@@]1(C)OC[C@H](N)[C@H]1C,0
CC1=C(C)C(N)COCC1,15 ± 3
C=C/C(C)=C(/C)C(N)CO,41 ± 3
CC1=CC[C@@]1(C)[C@@H](N)CO,67 ± 3
C=C[C@@H](C)[C@]1(C)N[C@H]1CO,93 ± 3

isomer,energy
FC(F)(F)n1nccn1,0
FC(F)(F)n1ccnn1,14 ± 3
[N-]=[N+]=C/C=N/C(F)(F)F,60 ± 3

isomer,energy
O=C1C[C@@H]2CC=C[C@@H]2C1,0
CC(=O)CC1=CC=CC1,45 ± 2
CC(=O)CC1C=CC=C1,53 ± 2
C=C1C[C@@H]2C=CC[C@@H]2O1,65 ± 2
CC(=O)[C@@H]1[C@H]2C=CC[C@H]21,77 ± 2
C/C(O)=C/C1C=CC=C1,100 ± 2